Isomers by computed energy, kJ/mol (gas phase, no zero-point energy; best shapes found; from a machine-learned potential, ±2 kJ/mol)

| isomer | energy |
|---|---|
| Cc1c[nH]c(C)n1 | 0 |
| CC1=NC(C)=NC1 | 49 |
| CC1=NC(C)C=N1 | 66 |
| C=C1CN=C(C)N1 | 78 |
| C=C1CNC(C)=N1 | 79 |
| C=C1N=C(C)CN1 | 97 |
| C=C=NCC(C)=N | 202 |

---

| isomer | energy |
|---|---|
| N#CC[SiH2]OC=O | 0 |
| N#CC1OCO[SiH2]1 | 116 |
| C1=C[SiH2]OCON=1 | 356 |

---

| isomer | energy |
|---|---|
| C#CCC(=N)OC | 0 |
| C#CCC(=N)CO | 7 |
| C#C/C=C(/N)CO | 8 |
| C#CCC1(N)CO1 | 67 |

---

| isomer | energy |
|---|---|
| CC1=CC(=O)SSC1 | 0 |
| CC(=C=C=O)CSS | 158 |
| CC1=C=C(O)SSC1 | 185 |
| C/C(C#CO)=C/SS | 228 |